Calculated reactions, lowest barriers found (gas phase, electronic energies; products apart; closed-shell steps only)

**P/C=C/c1ccncc1**

| product | reaction energy (eV) | barrier (eV) |
|---|---|---|
| c1cc(C2CP2)ccn1 | -0.12 ± 0.03 | 1.98 ± 0.09 |

**FC(F)/C=C\P**

| product | reaction energy (eV) | barrier (eV) |
|---|---|---|
| FC(F)C1CP1 | -0.32 ± 0.02 | 2.10 ± 0.09 |
| F.F/C=C/C=P | 0.55 ± 0.02 | 2.29 ± 0.02 |
| F.F/C=C\C=P | 0.52 ± 0.02 | 2.47 ± 0.02 |
| FC(F)CC=P | -0.19 ± 0.02 | 2.57 ± 0.02 |
| FC(F)=CC=P.[H][H] | 1.41 ± 0.02 | 2.58 ± 0.02 |
| F/C=C/C(F)P | 0.36 ± 0.02 | 3.00 ± 0.02 |
| F.FC=C=CP | 1.42 ± 0.02 | 3.42 ± 0.02 |

**OCC/C=C/P**

| product | reaction energy (eV) | barrier (eV) |
|---|---|---|
| C=CCP.C=O | 0.87 ± 0.02 | 2.04 ± 0.02 |
| OCCC1CP1 | -0.14 ± 0.02 | 2.28 ± 0.09 |
| OCCCC=P | 0.02 ± 0.02 | 2.66 ± 0.02 |
| PCC1CCO1 | 0.32 ± 0.02 | 3.01 ± 0.02 |
| PC1CCCO1 | -0.31 ± 0.02 | 3.22 ± 0.02 |
| C/C=C/P.C=O | 0.82 ± 0.02 | 4.11 ± 0.02 |

**P/C=C\Cc1ccccc1**

| product | reaction energy (eV) | barrier (eV) |
|---|---|---|
| P=C[C@H]1C[C@]12C=CC=CC2 | 1.61 ± 0.03 | 1.98 ± 0.03 |
| P/C=C1/CC12C=CC=CC2 | 2.09 ± 0.03 | 3.82 ± 0.09 |
| P/C=C\C=C1\C=CC=CC1 | 1.08 ± 0.03 | 4.26 ± 0.03 |

**P/C=C/c1ccco1**

| product | reaction energy (eV) | barrier (eV) |
|---|---|---|
| c1coc(C2CP2)c1 | -0.05 ± 0.02 | 1.93 ± 0.09 |
| P=CCc1ccco1 | 0.16 ± 0.02 | 2.59 ± 0.02 |

**NC/C=C/P**

| product | reaction energy (eV) | barrier (eV) |
|---|---|---|
| NCC1CP1 | -0.22 ± 0.02 | 2.24 ± 0.09 |
| C=CC=P.N | 0.38 ± 0.02 | 2.65 ± 0.02 |
| NCCC=P | -0.07 ± 0.02 | 2.66 ± 0.02 |
| [NH3+]C/[C-]=C/P | 2.99 ± 0.02 | 3.02 ± 0.02 |
| N/C=C\C=P.[H][H] | 0.91 ± 0.02 | 3.08 ± 0.02 |
| PCC1CN1 | 0.39 ± 0.02 | 3.13 ± 0.02 |

**FC/C=C/P**

| product | reaction energy (eV) | barrier (eV) |
|---|---|---|
| FCC1CP1 | -0.21 ± 0.02 | 2.22 ± 0.09 |
| FCCC=P | -0.05 ± 0.02 | 2.63 ± 0.02 |
| C=CC(F)P | 0.08 ± 0.02 | 2.76 ± 0.02 |
| C=CC=P.F | 0.29 ± 0.02 | 3.08 ± 0.02 |
| F/C=C/C=P.[H][H] | 1.33 ± 0.02 | 3.23 ± 0.02 |
| C=C=CP.F | 0.93 ± 0.02 | 3.33 ± 0.02 |

**[NH+]#CCc1ccncc1**

| product | reaction energy (eV) | barrier (eV) |
|---|---|---|
| [NH+]#C/C=C1\C=CN=CC1 | 0.63 ± 0.03 | 2.62 ± 0.03 |
| C=c1cc[n+](=C=N)cc1 | 0.79 ± 0.03 | 3.76 ± 0.03 |
| [NH+]#CCc1c[c-][nH+]cc1 | 1.81 ± 0.03 | 3.81 ± 0.03 |